Addition, calculated reaction energy and barrier (gas phase, no zero-point energy; relative to separate molecules; closed-shell steps only; machine-learned potential, ±0.8 kcal/mol)

(reaction energy, barrier; kcal/mol)
- CC/C=C\Cl.O/C=C/P → CC[C@H](CCl)[C@H](P)C=O: -29.5, 31.2
- Br/C=C1/CCO1.CNC(=N)F → CN(C(=N)F)C1(CBr)CCO1: -21.9, 47.0
- ClCC1=CCN1.FC=C=NCCl → F/C=C\N(CCl)C1(CCl)C=CN1: -33.0, 40.8
- C=C1NNC1N.CC1N=C(F)S1 → C[C@H]1N[C@](F)(CC2=NN[C@@H]2N)S1: -26.4, 21.9
- C=Nc1cnoc1.NC(O)Cl → C/N=C1/C=NO[C@H]1N[C@@H](O)Cl: -6.0, 48.8
- C/C=C(\Cl)Br.CC(C)SC=O → C=CC(Cl)(Br)OCSC(C)C: 2.7, 55.3
- C/N=C(\C)CS.C=COCl → C=N[C@](C)(CS)[C@H](C)OCl: -23.2, 36.9
- CC/N=N\CF.O=C(Cl)C1NN1 → C/C=N/N(CF)C(O)(Cl)C1NN1: -25.2, 43.4
- FC1C=CN=C1.N[C@]1(F)C[C@H]1Cl → N[C@]1(F)[C@H]([C@H]2C=NC[C@@H]2F)[C@H]1Cl: -30.0, 54.9
- NC1(F)C2=C1C2.O=C1CCC1O → O[C@H]1CC[C@]1(O)NC1(F)C2=C1C2: -11.3, 33.1